Lowest calculated barriers found (electronic energies, gas phase; reactants and products apart; closed-shell steps only; machine-learned potential)

product, reaction energy, barrier (kJ/mol)

C/N=C1/CC(C)=NO1
CNc1cc(C)no1	-34 ± 2	288 ± 2  ([1,3] hydrogen shift)
CN=C=C/C(C)=N\O	+104 ± 2	318 ± 2
C=N[C@@]12C[C@]1(C)NO2	+235 ± 2	374 ± 3
CC(=O)P1CCC1
C=CC/P=C(/C)O	+48 ± 2	243 ± 2
C=C.C=PC(C)=O	+137 ± 2	277 ± 9  (retro-[2+2] cycloaddition)
C=C(O)P1CCC1	+47 ± 2	284 ± 2  ([1,3] hydrogen shift)
C1CPC1.C=C=O	+123 ± 2	309 ± 2  (loss of ketene)
CC(C)[C@@H](C)C[C@@H](C)C#N
CC(C)[C@@]1(C)C[C@@H](C)[C]N1	+149 ± 3	376 ± 3
C=CCC(C)C(C)C.[C-]#[NH+]	+199 ± 3	397 ± 3
CC(=N)CPS.OC1=C(F)C1O
CC(=N)CPS.O=C1[C@@H](O)[C@@H]1F	-51 ± 4	58 ± 4  (hydrogen shift, carried by another molecule)
NC(=S)/C(S)=N/CCO
N=C(S)/C(S)=N/CCO	+39 ± 3	185 ± 3  ([1,3] hydrogen shift)
NC(=S)C1=NCCO1.S	+26 ± 3	231 ± 3  (loss of hydrogen sulfide)
C=NC(S)C(N)=S.C=O	+128 ± 3	239 ± 3  (loss of formaldehyde)
NC(=S)C(=S)NCCO	-57 ± 3	300 ± 3
C/N=C(\S)C(N)=S.C=O	+79 ± 3	394 ± 3  (loss of formaldehyde)
CCC(=S)/C=C(/N)NC
CC/C(S)=C/C(N)=N/C	+34 ± 3	37 ± 3  ([1,5] hydrogen shift)
CCC(=S)CC(=N)NC	+38 ± 3	231 ± 3  ([1,3] hydrogen shift)
CC/C(=C/C(=N)N)SC	+33 ± 3	282 ± 3  ([1,5] shift of a group)
C/N=C(\N)C=C=S.CC	+158 ± 3	325 ± 3  (loss of ethane)